Calculated reactions and barriers (gas phase, electronic energies; relative to separate molecules; closed-shell steps only; from a machine-learned potential)

C[S+:4]([CH2-:3])[CH3:5].C[Si](C)(C)[CH:1]1C[O:2]1 → C[Si](C)(C)[CH:1](C[O:2][CH2:3][S:4]C)[CH3:5] (two become one): broken C1-O2, S4-C5; formed C1-C5, O2-C3; barrier 330 ± 9 kJ/mol, ΔE = -345 ± 3 kJ/mol

C1=[CH:1]O[PH:2]O1 → C1=[O+][P-:2]O[CH2:1]1 (hydrogen shift): broken P2-H3; formed C1-H3; barrier 200 ± 1 kJ/mol, ΔE = 129 ± 8 kJ/mol

O1PO[CH:2]=[CH:1]1 → O1PO[CH2:2][C:1]1 ([1,2] hydrogen shift): broken C1-H3; formed C2-H3; barrier 260 ± 2 kJ/mol, ΔE = 173 ± 2 kJ/mol